Substituent effects on [R]CO[SiH3], computed (gas phase, electronic energies; products apart; closed-shell steps only; lowest routes found; machine-learned potential, ±0.4 kcal/mol)

R = ethyl: CCCO[SiH3] → CCC=O.[SiH4]

| R | barrier relative to R = H (kcal/mol) | reaction energy (kcal/mol) |
|---|---|---|
| methoxymethyl | -0.5 | 44.2 |
| hydroxy | -13.1 | 25.7 |
| tert-butyl | -5.4 | 41.4 |
| propargyl | -3.4 | 42.7 |
| cyclobutyl | -4.8 | 40.9 |
| mercapto | -3.6 | 35.5 |
| trifluoromethoxy | -0.9 | 34.0 |
| isopropenyl | -1.3 | 36.8 |
| 2-hydroxyethyl | -3.4 | 40.2 |
| silyl | -1.1 | 46.9 |
| 2-oxopropyl | -2.0 | 43.5 |
| dihydroxyboryl | -1.4 | 47.0 |
| ethyl | -4.9 | 40.4 |
| 4-pyridyl | -4.0 | 39.5 |
| methyl | -3.9 | 40.7 |
| aminomethyl | -4.9 | 41.5 |
| fluoro | -6.9 | 32.3 |
| acetoxy | -4.3 | 39.9 |
| cyano | 3.1 | 46.9 |
| trimethylsilyl | -3.1 | 46.3 |
| chloro | -3.9 | 36.8 |
| hydroxymethyl | -4.7 | 41.3 |
| isopropyl | -5.3 | 41.2 |
| amino | -16.1 | 26.3 |
| dimethylphosphino | -4.7 | 42.3 |
| 4-fluorophenyl | -6.0 | 37.0 |
| H | 0.0 | 45.9 |
| methylthio | -6.0 | 31.7 |
| dimethylamino | -22.0 | 24.2 |
| methoxy | -12.6 | 25.7 |
| ethynyl | -0.8 | 41.6 |
| acetamido | -8.3 | 32.8 |
(R = H: 79.9 kcal/mol)